Isomers, calculated energies in kcal/mol (electronic energies, gas phase; best shapes found; machine-learned potential, ±0.6 kcal/mol)

C=CS(=O)(=O)CCC#CC < CC1=C2CCS(=O)(=CC1)O2 < C=C=S1(=O)CCC=C(C)O1 < C=C=S(=O)(O)CCC#CC < C=C=C(C)OS(=C)(=O)C=C
0.0, 30.1, 32.2, 55.8, 59.0

C=C=C(C)C(N)(F)CC < C=C[C@@]1(C)N[C@@]1(C)CF < C=C=C(C)C(C)(N)CF
0.0, 7.7, 8.8

CC(=S)n1ccnc1 < CC(=S)C1C=NC=N1 < CC(=S)C1N=CC=N1 < C=C([S-])N1C=[N+]=CC1
0.0, 19.2, 21.2, 45.2

C=CS(=O)(=O)CCOC(F)(F)F < C=CS(=O)(O)=CCOC(F)(F)F < C=C=S(=O)(O)CCOC(F)(F)F
0.0, 42.3, 57.3

OC1CCCC=NN1 < OCC1CCC=NN1 < N=NCCC/C=C\O
0.0, 0.6, 21.5

N[C@@H]1C=CC[C@@H]1O < N/C=C/CCC=O < N[C@H]1[C@@H]2CC[C@H]1O2 < N=CC1CC[CH-][OH+]1
0.0, 5.7, 20.4, 84.2

CCC(=O)/C(OC)=C(/C)SC < C/C=C(OC)/C(OC)=C(/C)S < CC/C(OC)=C(/OC)C(C)=S < C=C(S)/C(OC)=C(\CC)OC
0.0, 17.4, 17.5, 23.6

C=C1C=C(C(=S)Cl)C1 < C=C(C=C=C=S)CCl < C=C1C=C=C(Cl)SC1
0.0, 7.8, 17.2

C[C@@H]1NC(=S)C[C@]1(F)Br < C[C@@H]1NC(=S)[C@H](Br)[C@@H]1F < C=CC(F)(Br)CC(N)=S < C[C@@H]1NC(S)=C[C@]1(F)Br < C=CC(F)(Br)CC(=N)S
0.0, 4.2, 15.7, 15.8, 27.6

CN[C@@H]1CN=C[C@@H]1CCl < C=NC(Cl)C/C=C\NC < C=CC(Cl)(CN=C)NC < C=CC(C/N=C\Cl)NC < CN[C@@H]1CN2C[C@H]1[C@@H]2Cl
0.0, 13.4, 14.7, 15.1, 23.4